Isomers, calculated energies in eV (gas phase, no zero-point energy; best shapes found; from a machine-learned potential, ±0.02 eV)

| isomer | energy |
|---|---|
| Cc1nc(S)oc1C | 0.00 |
| Cc1ncoc1CS | 0.14 |
| C=C1OC(S)N=C1C | 0.66 |
| CC(=O)/C(C)=N\C=S | 0.89 |
| C=C(O)/C(C)=N\C=S | 1.18 |

| isomer | energy |
|---|---|
| CC(C)=C(C)C(N)=S | 0.00 |
| CC(C)=C(C)C(=N)S | 0.49 |
| CC(C)C1(C)SC1=N | 0.62 |
| C=C(C)/C(C)=C(\N)S | 0.66 |
| CC1=C(S)NC1(C)C | 1.09 |